Cc1ccc(C2=CC2)cc1 with 6 partners: lowest computed barriers found (electronic energies, gas phase; relative to separate molecules; closed-shell steps only; ±0.03 eV)

barrier and reaction energy in eV
ozone → Cc1ccc([C@@]23C[C@@H]2OOO3)cc1   -0.02   -3.13
hydroxyborane → Cc1ccc([C@@H]2C[C@H]2BO)cc1   0.42   -2.54
formic acid → Cc1ccc([C@@H]2C[C@H]2OC=O)cc1   1.25   -1.50
hydrogen fluoride → Cc1ccc(C2(F)CC2)cc1   1.72   -1.39
methanethiol → CS[C@@H]1C[C@H]1c1ccc(C)cc1   1.83   -1.93
hydroxylamine → Cc1ccc(C2(ON)CC2)cc1   1.92   -1.62